Easiest reactions found, calculated (gas phase, no zero-point energy; reactants and products apart; machine-learned potential)

CNPNC(=C=O)CCN
  CNPNC1(C=O)CCN1   activation energy 50 ± 2 kcal/mol; reaction energy 0 ± 1 kcal/mol
  C=CC(=C=O)NPNC.N   activation energy 66 ± 1 kcal/mol; reaction energy 9 ± 1 kcal/mol  (loss of ammonia)

---

COS/C(=C/OCS[SiH3])CO
  C=O.OCC(=S)COCS[SiH3]   activation energy 42 ± 1 kcal/mol; reaction energy 4 ± 1 kcal/mol  (loss of formaldehyde)
  C1O[SiH2]S1.C=C(CO)SOC   activation energy 60 ± 1 kcal/mol; reaction energy -17 ± 1 kcal/mol

---

CCNC(N)(O)CC
  CCC(N)=O.CCN   activation energy 36 ± 1 kcal/mol; reaction energy -2 ± 1 kcal/mol
  CC/N=C(\N)CC.O   activation energy 37 ± 1 kcal/mol; reaction energy 5 ± 1 kcal/mol  (loss of water)
  CCNC(=N)CC.O   activation energy 38 ± 1 kcal/mol; reaction energy 5 ± 1 kcal/mol  (loss of water)
  CCNC(=O)CC.N   activation energy 39 ± 1 kcal/mol; reaction energy -8 ± 1 kcal/mol  (loss of ammonia)

---

CSC1PS1.F/C(S)=C(\S)Br
  CS[C@@H]1SP1[C@](F)(S)[C@H](S)Br   activation energy 35 ± 1 kcal/mol; reaction energy -31 ± 1 kcal/mol  (addition)